Computed activation energies (gas phase, electronic energies; closed-shell steps only; from a machine-learned potential)

From CS/C(=C/F)CO

| product | barrier (kJ/mol) | kind |
|---|---|---|
| CSC1(CF)CO1 | 288 ± 2 |  |
| C=C(SC)C(O)F | 294 ± 2 | [1,3] shift of a group |
| C=S.OC/C=C/F | 330 ± 9 |  |
| CS/C=C(/F)CO | 343 ± 2 |  |
| C=O.CS/C=C\F | 345 ± 9 | loss of formaldehyde |
| C=O.CS/C=C/F | 418 ± 2 | loss of formaldehyde |